Computed reactions, easiest found (gas phase, no zero-point energy; reactants and products apart; machine-learned potential)

Start: C=CSC(=O)OC(C)O

| product | barrier (kcal/mol) | reaction energy (kcal/mol) |
|---|---|---|
| C=CSC(=O)O.CC=O | 21.6 ± 0.6 | +14.3 ± 0.6 |
| C=CO.C=CSC(=O)O | 44.6 ± 0.6 | +23.6 ± 0.6 |
| CC(O)OC(=O)CC=S | 65.0 ± 0.6 | +3.8 ± 0.6 |
| C=CSC(C)=O.O=CO | 90.2 ± 0.6 | +8.0 ± 0.6 |

Start: C/N=N/CCCl.O=C=C=C=C=S

| product | barrier (kcal/mol) | reaction energy (kcal/mol) |
|---|---|---|
| C/N=[N+](/CCCl)C(=C=S)C#C[O-] | 8.4 ± 2.2 | -7.5 ± 2.2 |
| C/N=[N+](/CCCl)C(=C=O)C#C[S-] | 8.5 ± 2.2 | -11.1 ± 2.2 |

Start: CCC(C)([SiH3])SNC

| product | barrier (kcal/mol) | reaction energy (kcal/mol) |
|---|---|---|
| CCC(C)=S.CN[SiH3] | 30.3 ± 0.6 | -4.2 ± 0.6 |
| C/C=C(/C)[SiH3].CNS | 53.7 ± 0.7 | +23.5 ± 0.6 |
| CCC(C)([SiH3])[NH+](C)[S-] | 67.0 ± 0.6 | +14.8 ± 0.6 |
| C/C=C(\C)[SiH3].CNS | 70.0 ± 0.6 | +22.9 ± 0.6 |